Calculated reactions, lowest barriers found (gas phase, electronic energies; relative to separate molecules; machine-learned potential, ±0.6 kcal/mol)

Start: COc1ccc(/C=C\O)cc1.[SiH4]
1. COC1=CC([SiH3])/C(=C\CO)C=C1; barrier 44.1 kcal/mol, reaction energy +3.5 kcal/mol  (addition)
2. COC1=CC/C(=C\C(O)[SiH3])C=C1; barrier 48.4 kcal/mol, reaction energy +7.0 kcal/mol  (addition)


Start: O/C=C/c1ccco1.[SiH4]
1. O/C=C/C1([SiH3])C=CCO1; barrier 39.6 kcal/mol, reaction energy -0.6 kcal/mol  (addition)
2. OC([SiH3])/C=C1\CC=CO1; barrier 42.3 kcal/mol, reaction energy -4.4 kcal/mol  (addition)
3. OC([SiH3])/C=C1/CC=CO1; barrier 59.5 kcal/mol, reaction energy -4.6 kcal/mol  (addition)
4. O/C=C/[C@@H]1OC=C[C@H]1[SiH3]; barrier 63.1 kcal/mol, reaction energy -5.6 kcal/mol  (addition)